Loss of chloromethane, calculated (gas phase, no zero-point energy; products apart, ions in contact; closed-shell steps only; ±2 kJ/mol)

reaction energy in kJ/mol
CN/C(=C\CS)CCl → CCl.CN=C=CCS: 120
C[C@H](Br)[C@H](Cl)N(C)S → CC(Br)/C=N\S.CCl: 73
NC[NH2+]CCl → CCl.NC=[NH2+]: -77
CO/C(C=O)=C(/O)CCl → CCl.COC(=C=O)C=O: 128